Calculated reactions and barriers (electronic energies, gas phase; relative to separate molecules; machine-learned potential)

C1=[CH:2]C[CH:3]=C1.C[Si](C)(Cl)C[OH:1]>>C[Si](C)(Cl)C[O:1][CH:2]1C=C[CH2:3]C1
broken O1-H4; formed O1-C2, H4-C3
ΔE -13.4 ± 0.8 kcal/mol   Ea = 45.8 ± 0.8 kcal/mol

C1=[CH:2]C[CH:3]=C1.C[Si](Cl)(CO)[CH3:1]>>C[Si@](Cl)(CO)[CH2:1][C@@H:2]1C=C[CH2:3]C1
broken C1-H4; formed C1-C2, H4-C3
ΔE -16.1 ± 0.8 kcal/mol   Ea = 56.6 ± 0.8 kcal/mol

C1=C[CH:4]=[CH:3]C1.C[Si:2](C)(Cl)[CH2:1]O>>C[Si:2](C)(Cl)[C@H:4]1C=CC[C@H:3]1[CH2:1]O
broken C1-Si2; formed C1-C3, Si2-C4
ΔE -22.5 ± 0.8 kcal/mol   Ea = 64.3 ± 0.8 kcal/mol

C1=C[CH:3]=[CH:4]C1.C[Si:1](Cl)(CO)[CH3:2]>>C[Si@:1](Cl)(CO)[C@H:4]1CC=C[C@H:3]1[CH3:2]
broken Si1-C2; formed Si1-C4, C2-C3
ΔE -15.4 ± 0.8 kcal/mol   Ea = 83.2 ± 0.8 kcal/mol

C1=[CH:3]C[CH:4]=C1.C[Si:1](C)(CCCl)[Cl:2]>>C[Si:1](C)(CCCl)[C@H:3]1C=C[C@@H:4]([Cl:2])C1
broken Si1-Cl2; formed Si1-C3, Cl2-C4
ΔE 12.6 ± 0.8 kcal/mol   Ea = 46.8 ± 0.9 kcal/mol

C1=[CH:2]C[CH:3]=C1.C[Si](C)(Cl)C[CH2:1]Cl>>C[Si](C)(Cl)C[C@H:1](Cl)[C@@H:3]1C=C[CH2:2]C1
broken C1-H4; formed C1-C3, H4-C2
ΔE -21.6 ± 0.8 kcal/mol   Ea = 54.1 ± 2.2 kcal/mol

C1=[CH:2]C[CH:3]=C1.C[Si](Cl)(CCCl)[CH3:1]>>C[Si@@](Cl)(CCCl)[CH2:1][C@H:2]1C=C[CH2:3]C1
broken C1-H4; formed C1-C2, H4-C3
ΔE -15.6 ± 0.8 kcal/mol   Ea = 56.9 ± 0.8 kcal/mol

C1=[CH:3]C[CH:4]=C1.C[Si](C)(Cl)C[CH2:1][Cl:2]>>C[Si](C)(Cl)C[CH2:1][C@@H:3]1C=C[C@H:4]([Cl:2])C1
broken C1-Cl2; formed C1-C3, Cl2-C4
ΔE -20.5 ± 0.8 kcal/mol   Ea = 70.2 ± 0.9 kcal/mol

C1=C[CH:4]=[CH:3]C1.C[Si:1](Cl)(CCCl)[CH3:2]>>C[Si@@:1](Cl)(CCCl)[C@H:3]1CC=C[C@H:4]1[CH3:2]
broken Si1-C2; formed Si1-C3, C2-C4
ΔE -15.3 ± 0.8 kcal/mol   Ea = 78.3 ± 0.9 kcal/mol

C1=[CH:3]C[CH:4]=C1.C[Si](C)(Cl)C[C:1]#[C:2]C>>C[Si](C)(Cl)C[C:1]1=[C:2](C)[C@H:4]2C=C[C@@H:3]1C2
formed C1-C3, C2-C4
ΔE -31.4 ± 0.9 kcal/mol   Ea = 23.8 ± 0.9 kcal/mol

C1=C[CH:4]=[CH:3]C1.C[Si](C)(Cl)[CH2:1]C#[C:2]C>>C[Si](C)(Cl)[CH:1]=C=[C:2](C)[CH:4]1C=CC[CH2:3]1
broken C1-H5; formed C2-C4, H5-C3
ΔE -21.1 ± 0.9 kcal/mol   Ea = 33.5 ± 0.9 kcal/mol

C1=C[CH:3]=[CH:4]C1.C[Si](C)(Cl)C[C:1]#C[CH3:2]>>C[Si](C)(Cl)C[C:1](=C=[CH2:2])[CH:3]1C=CC[CH2:4]1
broken C2-H5; formed C1-C3, H5-C4
ΔE -15.4 ± 0.9 kcal/mol   Ea = 35.5 ± 0.9 kcal/mol

C1=[CH:2]C[CH:3]=C1.CC#CC[Si](C)(Cl)[CH3:1]>>CC#CC[Si@@](C)(Cl)[CH2:1][C@H:2]1C=C[CH2:3]C1
broken C1-H4; formed C1-C2, H4-C3
ΔE -15.3 ± 0.9 kcal/mol   Ea = 55.4 ± 0.9 kcal/mol

C1=C[CH:3]=[CH:2]C1.C[Si](C)(Cl)CB(O)[OH:1]>>C[Si](C)(Cl)CB(O)[O:1][CH:3]1C=CC[CH2:2]1
broken O1-H4; formed O1-C3, H4-C2
ΔE -6.7 ± 0.9 kcal/mol   Ea = 53.6 ± 0.9 kcal/mol

C1=C[CH:4]=[CH:3]C1.C[Si](C)(Cl)[CH2:1][B:2](O)O>>C[Si](C)(Cl)[CH2:1][C@@H:3]1CC=C[C@@H:4]1[B:2](O)O
broken C1-B2; formed C1-C3, B2-C4
ΔE -12.3 ± 0.9 kcal/mol   Ea = 60.4 ± 0.9 kcal/mol

C1=[CH:2]C[CH:3]=C1.C[Si](Cl)(CB(O)O)[CH3:1]>>C[Si@](Cl)(CB(O)O)[CH2:1][C@H:3]1C=C[CH2:2]C1
broken C1-H4; formed C1-C3, H4-C2
ΔE -15.1 ± 0.9 kcal/mol   Ea = 61.0 ± 0.9 kcal/mol

C1=C[CH:2]=[CH:3]C1.C[Si](Cl)(CB(O)O)[CH3:1]>>C[Si](Cl)(CB(O)O)[CH2:1][CH:3]1CC=C[CH2:2]1
broken C1-H4; formed C1-C3, H4-C2
ΔE -16.1 ± 0.9 kcal/mol   Ea = 92.4 ± 1.0 kcal/mol